Computed reactions, easiest found (gas phase, no zero-point energy; reactants and products apart; closed-shell steps only)

product, barrier, reaction energy (kJ/mol)

Reactions of NC[C@H]1C[C@@H]1[N+](=O)[O-]
NCC1CC=[N+]([O-])O1	248 ± 3	-9 ± 2
NCC1C=[N+]([O-])OC1	258 ± 2	0 ± 2
Reactions of C=C1COC(=O)N[SiH]1N
C=C1COC(O)=N[SiH]1N	190 ± 3	+58 ± 3
C=C1COC(=N)O[SiH]1N	249 ± 3	+41 ± 3
C=C(CO)[SiH](N)N=C=O	282 ± 3	+18 ± 3
C=C(C=O)[SiH](N)NC=O	350 ± 3	+39 ± 3
C[C@]12COC(=O)N[Si@H]1N2	354 ± 3	+137 ± 3
C[C@]12COC(=O)N1[Si@@H]2N	373 ± 3	+112 ± 3
Reactions of C=CCCl.Cc1co[nH]sn1C#N
Cc1co[nH]sn1C(=N)C/C=C/Cl	137 ± 4	-87 ± 4
C=C1C(CCCCl)ONSN1C#N	160 ± 4	-100 ± 4
C[C@H]1[C@H](C/C=C/Cl)ONSN1C#N	169 ± 4	-112 ± 4
Cc1con(C(C)CCl)sn1C#N	183 ± 4	-120 ± 4
CC1=NSNO[C@H]1[C@H](CCl)CC#N	201 ± 4	-180 ± 4
Reactions of O=C(O)C[C@H]1C[C@@H]1Br
OC(O)=C[C@H]1C[C@@H]1Br	306 ± 2	+97 ± 2
C[C@H]1C[C@@H]1Br.O=C=O	327 ± 2	-24 ± 2
BrC1C=C1.C=C(O)O	345 ± 2	+297 ± 2
O.O=C=C[C@H]1C[C@@H]1Br	348 ± 2	+155 ± 2
Reactions of CP(C)[C@H]1C[C@H]1C(F)F
CP(C)C/C=C\C(F)F	290 ± 9	-13 ± 3
Reactions of CC[C@]1(F)CCC[C@H]1Br
CCC1=CCCC1Br.F	238 ± 3	+47 ± 3
Br.CCC1(F)C=CCC1	263 ± 3	+81 ± 3
C/C=C1/CCCC1Br.F	264 ± 3	+58 ± 3
CC[C@H]1CCC[C@]1(F)Br	346 ± 3	+6 ± 3
Reactions of C[SiH2]C(O)N=C=C=O
C[SiH2]C=O.N#CC=O	58 ± 3	-69 ± 3
C[Si@H]1[C@H](O)N1C=C=O	147 ± 2	-67 ± 2
C=[SiH2].O=C=C/N=C/O	157 ± 2	+72 ± 2
C[Si@H]1C(C=O)=N[C@H]1O	193 ± 3	-126 ± 2
Reactions of COC(=O)CC(N)[SiH3]
CO/C(O)=C/C(N)[SiH3]	221 ± 2	+90 ± 2
C=C(O)OC.N=C[SiH3]	222 ± 2	+199 ± 2
CO[SiH2]C(N)CC=O	226 ± 3	-50 ± 2
CO[C@]1(O)C[C@H]([SiH3])N1	261 ± 2	+117 ± 2
COC(=O)CC[SiH2]N	293 ± 2	-133 ± 2
C.NC1CC(=O)O[SiH2]1	337 ± 3	-122 ± 2
Reactions of C=CC(=O)CC=S
C=CSCC=C=O	140 ± 2	+30 ± 2
C=CC(=O)/C=C/S	224 ± 2	-13 ± 2
C=C/C(O)=C/C=S	240 ± 2	-36 ± 2
CC1C(=O)CC1=S	254 ± 9	-6 ± 2
C1=C2CC(O2)SC1	265 ± 2	+234 ± 2
Reactions of OCC1CC1
C/C=C/CO	297 ± 8	-30 ± 1
C=C(C)CO	298 ± 8	-33 ± 1
CC/C=C/O	304 ± 8	-41 ± 1
CCC1CO1	317 ± 1	+14 ± 1
CCCC=O	318 ± 1	-77 ± 1
C=CCCO	334 ± 1	-26 ± 1
C=C1CC1.O	339 ± 1	+95 ± 1
OC1CCC1	369 ± 1	-18 ± 1
O=CC1CC1.[H][H]	375 ± 1	+92 ± 1
CC1(O)CC1	477 ± 1	-11 ± 1
Reactions of CC(=O)C[C@H]1C[C@@H]1NC(C)=O
CC(=O)C[C@H]1C[C@@H]1/N=C(\C)O	193 ± 3	+51 ± 3
CC1=N[C@H]2C[C@@H]2C[C@@](C)(O)O1	282 ± 3	+129 ± 3
CC(=O)N[C@H]1C[C@@H]1/C=C(/C)O	294 ± 3	+10 ± 3
C=C(C)O.CC(=O)NC1C=C1	319 ± 3	+248 ± 3
C=C=O.CC(=O)C[C@H]1C[C@@H]1N	321 ± 3	+172 ± 3
CC(=O)CCC/C=N/C(C)=O	335 ± 3	-7 ± 3
CC(=O)CC(C)/C=N/C(C)=O	344 ± 3	-14 ± 3
C.CC(=O)C[C@H]1C[C@@H]1N=C=O	361 ± 3	+73 ± 3
C=C=O.CC(=O)N[C@H]1C[C@@H]1C	381 ± 3	+119 ± 3
Reactions of CC1=COCOC1C
C/C=C(\C)C=O.C=O	152 ± 1	+70 ± 1
C=C/C(C)=C\OCO	295 ± 1	+59 ± 1
C[C@H]1OC[C@@]1(C)C=O	306 ± 8	+43 ± 1